Computed reactions and their energies (gas phase, no zero-point energy; products apart; closed-shell steps only; ±0.04 eV)

Reactant: CC(=O)CN(C=O)COC(F)(F)F
Product: C/C(O)=C\N(C=O)COC(F)(F)F
Reaction energy: 0.51 eV

Reactant: CC(=O)CN(C=O)COC(F)(F)F
Product: C=C(C)O.O=C/N=C/OC(F)(F)F
Reaction energy: 1.54 eV

Reactant: CC(=O)CN(C=O)COC(F)(F)F
Product: C=C(O)CN(C=O)COC(F)(F)F
Reaction energy: 0.52 eV

Reactant: CC(=O)CN(C=O)COC(F)(F)F
Product: CC(=O)CNCOC(F)(F)F.[C-]#[O+]
Reaction energy: 0.65 eV